Isomers, calculated energies in kcal/mol (gas phase, no zero-point energy; best shapes found; from a machine-learned potential, ±0.4 kcal/mol)

| isomer | energy |
|---|---|
| OC(Cl)Cc1ccc(F)cc1 | 0.0 |
| FC1=C[C@H]2O[C@@H](Cl)C[C@@H]2C=C1 | 32.8 |
| OC(Cl)CC1=CCC(F)=C=C1 | 75.7 |

| isomer | energy |
|---|---|
| CC(=O)C(C)Cl | 0.0 |
| CC(Cl)CC=O | 4.5 |
| C/C(Cl)=C\CO | 17.1 |
| C=CC(Cl)CO | 17.6 |
| C[C@H](Cl)[C@@H]1CO1 | 27.3 |
| ClCCC1CO1 | 28.4 |

| isomer | energy |
|---|---|
| N#CC[N+](=O)[S-] | 0.0 |
| N#CCON=S | 8.0 |
| O=NSC1=NC1 | 30.9 |
| S=NOC1=NC1 | 45.8 |

| isomer | energy |
|---|---|
| C[C@@H](CC=O)[C@H](O)C(O)=S | 0.0 |
| C[C@H]1C[C@H](O)SC(O)=C1O | 0.1 |
| CC(C)/C(O)=C(/O)SC=O | 4.8 |
| CC(CC=O)/C(O)=C(/O)S | 8.9 |
| C[C@@H](C[C@H](O)S)C(O)=C=O | 23.1 |

| isomer | energy |
|---|---|
| C[C@H]1Cc2ccsc2[C@H](Cl)C1 | 0.0 |
| C[C@H]1CC(Cl)=C2SC=C[C@@H]2C1 | 20.0 |
| C=C(C)CC(Cl)c1cccs1 | 22.9 |
| C=C1C[C@H](Cl)[C@@H]2SC=C[C@H]2C1 | 29.6 |

| isomer | energy |
|---|---|
| C[SiH]1CNC1=O | 0.0 |
| C[SiH]1CN=C1O | 11.5 |
| C[SiH](C=N)C=O | 21.9 |
| C[Si](=C=O)CN | 28.8 |
| C[Si]1=C(O)NC1 | 36.4 |